Easiest reactions found, calculated (gas phase, electronic energies; relative to separate molecules; products apart, ions in contact; closed-shell steps only; from a machine-learned potential)

product, barrier, reaction energy (kJ/mol)

C=C1OCCCC1OC
C=O.CC1=CCCCO1	194 ± 2	23 ± 2  (loss of formaldehyde)
C=CCC(OC)C(C)=O	259 ± 2	-2 ± 2
C=CCC(OC)C(=C)O	318 ± 2	39 ± 2
CCC1OCCCC1=O	350 ± 2	-93 ± 2
C#CC(CCCO)OC	363 ± 2	125 ± 2

N=C1C=C(C2CC2)S1
N=C=CC(=S)C1CC1	80 ± 2	5 ± 2  (ring opening)
N=C=CC1=CCCS1	209 ± 9	-64 ± 2
C#CC1CC1.N=C=S	263 ± 2	91 ± 2  (retro-[2+2] cycloaddition)
C=C(SC#N)C1CC1	385 ± 2	-32 ± 2

BrC1N=NCO1.SN=C1CCC1
BrC1N=[NH+]CO1.[S-]N=C1CCC1	110 ± 4	90 ± 4  (hydrogen transfer between molecules)
SN(C1=CCC1)N1COC(Br)N1	170 ± 4	64 ± 4  (addition)
SNC1(N2COC(Br)=N2)CCC1	191 ± 4	-54 ± 4  (addition)

C=C1[C@@H](CCl)CN[C@]1(N)Cl
C=C1C(=[NH2+])NCC1CCl.[Cl-]	11 ± 3	-57 ± 3  (dissociation)
C=C1C(=N)NCC1CCl.Cl	228 ± 3	28 ± 3  (loss of hydrogen chloride)

C=C1OC1SC.C[BH-](Br)C(=[NH2+])F
CSC(/[NH+]=C(\F)[BH-](C)Br)C(C)=O	107 ± 4	-216 ± 4

C=C(C)[C@@]1(N)C[C@@H](O)C1=N
C=C(C)C(C)(N)C(=N)C=O	333 ± 3	-50 ± 3

O=C(O)C1=NS1
O=C(O)N=C=S	123 ± 9	-196 ± 2
N#CS.O=C=O	134 ± 9	-200 ± 2  (loss of carbon dioxide)
O=C1S/C1=N/O	204 ± 2	131 ± 2

C=C1NC1CCC
C=[C-]/[NH+]=C/CCC	210 ± 2	124 ± 2  (ring opening)
C=C=NCCCC	230 ± 2	-54 ± 2
C=C1[NH2+][C-]1CCC	256 ± 2	184 ± 2  ([1,2] hydrogen shift)
CCC1CC(=N)C1	292 ± 9	-94 ± 2
C=C/N=C/CCC	294 ± 2	-90 ± 2

CC(N)(BO)C(C)(C)CO
CC1(C)COB(O)C1(C)N.[H][H]	124 ± 3	-89 ± 3  (loss of hydrogen)
C/C(=[NH+]/[BH2-]O)C(C)(C)CO	275 ± 3	18 ± 3
C=C(BO)C(C)(C)CO.N	314 ± 3	53 ± 3  (loss of ammonia)
C=O.CC(C)C(C)(N)BO	383 ± 3	76 ± 3  (loss of formaldehyde)
CC(=N)BO.CC(C)CO	397 ± 3	59 ± 3

CC[C@@H](ON)[C@H]1OC[C@H]1O
C=CO.CCC(C=O)ON	288 ± 9	27 ± 3  (retro-[2+2] cycloaddition)
C=O.CCC(/C=C\O)ON	305 ± 3	60 ± 3  (retro-[2+2] cycloaddition)

CC(=S)C(Br)CN
C[C@@]1(S)NC[C@@H]1Br	170 ± 2	47 ± 2
Br.CC(=S)/C=C/N	222 ± 9	35 ± 2  (loss of hydrogen bromide)
C/C(S)=C(\Br)CN	234 ± 2	14 ± 2
C=C(S)C(Br)CN	253 ± 2	20 ± 2  ([1,3] hydrogen shift)

C/C=C1\CC1=N.N[C@@]12CN1[C@@H]2O
C/C=C1\C[C@@]1(N)N[C@@]12CN1[C@@H]2O	174 ± 4	-88 ± 4  (addition)
C[C@H](N[C@@]12CN1[C@@H]2O)[C@@H]1CC1=N	182 ± 4	-98 ± 4  (addition)